Calculated start, saddle point and product (electronic energies, gas phase; ±3 kJ/mol)

CC(C)C1(F)OCCN1O → CC(C)C1(F)N=CCO1.O (loss of water)

Start (Å)
C 0.12 1.84 -1.57
C -0.43 0.50 -1.10
C -0.21 -0.57 -2.16
C 0.18 0.13 0.24
F 1.55 -0.04 0.08
O -0.04 1.13 1.15
C -0.14 0.57 2.48
C 0.07 -0.91 2.28
N -0.37 -1.06 0.89
O 0.21 -2.24 0.35
H -0.36 2.13 -2.50
H 1.19 1.77 -1.75
H -0.05 2.62 -0.83
H -1.50 0.60 -0.91
H -0.58 -0.21 -3.12
H 0.85 -0.80 -2.27
H -0.73 -1.50 -1.94
H 0.61 1.03 3.11
H -1.13 0.80 2.86
H -0.53 -1.53 2.93
H 1.12 -1.19 2.37
H -0.56 -2.74 0.07

Saddle point (Å), 273 kJ/mol above the start
C -0.18 1.93 -1.56
C -0.55 0.53 -1.08
C -0.38 -0.50 -2.19
C 0.28 0.16 0.14
F 1.58 0.01 -0.23
O 0.19 1.13 1.12
C -0.00 0.53 2.40
C -0.41 -0.89 2.07
N -0.25 -1.10 0.72
O 1.36 -2.16 1.10
H -0.79 2.20 -2.42
H 0.87 1.96 -1.87
H -0.32 2.67 -0.78
H -1.59 0.53 -0.74
H -1.02 -0.24 -3.03
H 0.65 -0.51 -2.54
H -0.64 -1.50 -1.85
H 0.92 0.59 2.98
H -0.79 1.08 2.92
H -1.29 -1.34 2.52
H 0.58 -1.72 2.15
H 1.04 -3.04 0.86

Product (Å), -144 kJ/mol from the start
C -0.13 1.84 -1.63
C -0.82 0.57 -1.15
C -0.90 -0.48 -2.26
C -0.12 0.01 0.07
F 1.16 -0.41 -0.31
O 0.01 0.96 1.07
C -0.20 0.33 2.32
C -0.77 -0.98 1.90
N -0.76 -1.17 0.65
O 2.42 -1.42 2.11
H -0.68 2.25 -2.48
H 0.89 1.63 -1.95
H -0.10 2.59 -0.85
H -1.83 0.81 -0.81
H -1.45 -0.06 -3.11
H 0.10 -0.75 -2.60
H -1.41 -1.38 -1.92
H 0.73 0.20 2.87
H -0.90 0.93 2.91
H -1.15 -1.73 2.59
H 2.21 -1.19 1.20
H 2.93 -2.23 2.04

Changing bonds at start, saddle and product (Å; atoms numbered as listed): C8-H21 1.09, 1.30, 3.07; N9-O10 1.42, 1.96, 3.51; O10-H21 2.45, 1.38, 0.96


C[C@]1(C2(F)CC2)O[C@H]1O → CC(O)(C=O)C1(F)CC1

Start (Å)
C -1.51 0.42 -1.30
C -0.68 -0.17 -0.20
C 0.49 0.66 0.23
F 0.08 1.84 0.81
C 1.71 0.75 -0.61
C 1.76 0.08 0.75
O -0.36 -1.57 -0.34
C -1.22 -1.16 0.73
O -0.79 -1.34 2.01
H -0.90 0.52 -2.20
H -1.87 1.41 -1.02
H -2.35 -0.22 -1.53
H 2.17 1.72 -0.71
H 1.76 0.11 -1.48
H 2.25 0.64 1.54
H 1.86 -0.99 0.78
H -2.24 -1.49 0.62
H 0.05 -0.89 2.12

Saddle point (Å), 162 kJ/mol above the start
C -1.42 0.22 -1.33
C -0.56 -0.35 -0.21
C 0.46 0.68 0.25
F -0.15 1.81 0.76
C 1.71 0.88 -0.52
C 1.75 0.30 0.88
O -0.00 -1.58 -0.48
C -1.40 -0.85 0.91
O -0.86 -1.60 1.79
H -0.78 0.38 -2.20
H -1.88 1.17 -1.04
H -2.19 -0.50 -1.60
H 2.03 1.90 -0.65
H 1.89 0.20 -1.34
H 2.10 0.95 1.68
H 1.99 -0.75 0.97
H -2.48 -0.74 1.00
H 0.01 -1.81 1.30

Product (Å), -69 kJ/mol from the start
C -1.43 0.02 -1.27
C -0.51 -0.42 -0.14
C 0.42 0.71 0.26
F -0.29 1.83 0.62
C 1.70 0.94 -0.45
C 1.69 0.47 0.99
O 0.25 -1.53 -0.53
C -1.34 -0.79 1.08
O -1.29 -1.90 1.56
H -0.82 0.25 -2.14
H -2.00 0.91 -1.00
H -2.11 -0.79 -1.53
H 1.97 1.97 -0.63
H 1.99 0.22 -1.21
H 1.95 1.20 1.75
H 1.98 -0.55 1.20
H -1.99 -0.01 1.50
H 0.04 -2.23 0.11

Bond lengths, start to saddle to product (Å; atoms in order): O7-C8 1.42, 2.10, 2.38; O9-H18 0.96, 1.01, 2.00; O7-H18 2.58, 1.80, 0.97